Computed reactions and their energies (electronic energies, gas phase; products apart; closed-shell steps only; from a machine-learned potential)

# C=CC(=O)OCC1CCC1
→ C=C1CCC1.C=CC(=O)O: energy change 16.3 ± 0.4 kcal/mol
→ CC=C=O.O=CC1CCC1: energy change 29.2 ± 0.4 kcal/mol
→ C=C=C(O)OCC1CCC1: energy change 44.1 ± 0.4 kcal/mol  ([1,3] hydrogen shift)
→ C=C=C=O.OCC1CCC1: energy change 57.9 ± 0.4 kcal/mol


# COC(=O)/C=C/C(C)(C)C
→ COC1=CC(C(C)(C)C)O1: energy change 39.7 ± 0.4 kcal/mol  (ring closure (ring of 4))
→ COC(=O)CC1CC1(C)C: energy change 8.5 ± 0.4 kcal/mol
→ COC(=O)[C@@H]1[C@@H](C)C1(C)C: energy change 5.4 ± 0.4 kcal/mol
→ C=O.CC(C)(C)/C=C/[C]O: energy change 89.8 ± 0.4 kcal/mol  (loss of formaldehyde)


# C=CC(=O)OCS(C)=O
→ C=CC(=O)O[CH-][S+](C)O: energy change 31.0 ± 0.6 kcal/mol  ([1,3] hydrogen shift)
→ C=CC(=O)OC[S+]([CH2-])O: energy change 27.0 ± 0.6 kcal/mol  ([1,3] hydrogen shift)
→ C=CC1(O)OC[S+]([CH2-])O1: energy change 30.5 ± 0.6 kcal/mol
→ C=CC1(O)O[CH-][S+](C)O1: energy change 52.0 ± 0.7 kcal/mol
→ CC=C=O.CS(=O)C=O: energy change 30.3 ± 0.6 kcal/mol
→ [CH2-][S+]1COC(=O)CCO1: energy change 23.4 ± 0.6 kcal/mol
→ C=C=C(O)OCS(C)=O: energy change 39.0 ± 0.6 kcal/mol
→ C[S+]1[CH-]OC(=O)CCO1: energy change 27.6 ± 0.6 kcal/mol


# CS/C=C/C(=O)OCN
→ C=N.CS/C=C/C(=O)O: energy change 19.6 ± 0.6 kcal/mol
→ NCO/C(O)=C/C1CS1: energy change 25.8 ± 0.6 kcal/mol
→ CSC=C=C(O)OCN: energy change 45.2 ± 0.6 kcal/mol  ([1,3] hydrogen shift)


# C=CCOC(=O)/C=C/CCl
→ ClC[C@@H]1C=C2OC[C@H](C1)O2: energy change 33.5 ± 0.7 kcal/mol
→ C=C=C.O=C(O)/C=C/CCl: energy change 24.7 ± 0.7 kcal/mol


# O=C(/C=C/OC(F)(F)F)OCCF
→ C=CF.O=C(O)/C=C/OC(F)(F)F: energy change 14.6 ± 0.9 kcal/mol
→ C=COC(=O)/C=C/OC(F)(F)F.F: energy change 15.1 ± 0.9 kcal/mol  (loss of hydrogen fluoride)
→ OC(=C=COC(F)(F)F)OCCF: energy change 42.8 ± 0.9 kcal/mol  ([1,3] hydrogen shift)
→ O=CC(C(=O)OCCF)C(F)(F)F: energy change -2.1 ± 0.9 kcal/mol  ([1,3] shift of a group)
→ O=C1OCC[C@@H](OC(F)(F)F)[C@H]1F: energy change -9.4 ± 0.9 kcal/mol


# C=CC(=O)OCNC(C)=O
→ C=CC(=O)O.C=NC(C)=O: energy change 27.7 ± 0.7 kcal/mol
→ C=C=C(O)OCNC(C)=O: energy change 46.5 ± 0.7 kcal/mol  ([1,3] hydrogen shift)
→ C.C=CC(=O)OCN=C=O: energy change 20.4 ± 0.7 kcal/mol  (loss of methane)


# COC(=O)/C=C\Cl
→ COC1=CC(Cl)O1: energy change 37.2 ± 0.5 kcal/mol  (ring closure (ring of 4))
→ C=O.O=C=CCCl: energy change 32.5 ± 0.5 kcal/mol  (loss of formaldehyde)
→ COC(O)=C=CCl: energy change 39.3 ± 0.5 kcal/mol  ([1,3] hydrogen shift)
→ CO.O=C=C=CCl: energy change 52.1 ± 0.5 kcal/mol  (loss of methanol)
→ C=O.O=C/C=C\Cl: energy change 32.6 ± 0.5 kcal/mol  (loss of formaldehyde)
→ O=C1OCC1CCl: energy change -3.9 ± 0.5 kcal/mol